Calculated relative energies of isomers, kJ/mol (gas phase, electronic energies; best shapes found; ±2 kJ/mol)

O=C(Cl)C1=CC=CC1 < C=C1C=C(C(=O)Cl)C1 < C#C/C=C(\C)C(=O)Cl < C=C=CC(=C)C(=O)Cl < C#CCOC(Cl)=C=C
0, 125, 141, 150, 367

---

C=C1B(C)CC=C1C < C=C1BCCC=C1C < C=CC(=C)C(=C)BC < C=CC1=C(BC)CC1 < C=C(BC)C1=CCC1 < C=C/C(C)=C1\CB1C
0, 37, 123, 136, 152, 178

---

C#CC1OCCOC1(C)C < C=C=CC(C)(C)OCC=O < C#CC(OC=C)C(C)(C)O < C#CC(O)C(C)(C)OC=C < C=C=COCCOC(=C)C
0, 5, 33, 42, 71

---

C=NC1OC(=C)C[SiH2]1 < OC1NCC=C=C[SiH2]1 < C#CC[SiH2]C(O)N=C
0, 65, 91

---

CC/C(N)=N/C(=S)NC < C/C=C(/N)NC(=S)NC < CC/C(N)=[NH+]/C([S-])=N/C < CCC(=N)/N=C(\S)NC < CN/C(S)=N/C1(N)CC1
0, 50, 56, 81, 166

---

CC1=NC(S)CN1 < C=C1NCC(S)N1 < CC1=[NH+]CC([S-])N1
0, 45, 62

---

NC(=O)C1(F)C=N1 < NN1[C@@H]2C(=O)[C@]21F < [NH2+]=N/C=C(/[O-])[C]F < NN1C2=C(O)C21F
0, 273, 327, 370

---

CCC(O)(O)C(C)=O < CC(=O)C(C)(O)CO < C=C(O)C(C)(O)CO < C[C@@]1(O)O[C@@]1(C)CO
0, 20, 79, 111

---

CSC(C)C(S)=C(C)C < CS[C@@]1(C(C)C)S[C@@H]1C < CSC(=C(C)C)C(C)S
0, 4, 11

---

CC(C)CC(O)Br < CC(C)C(Br)CO ≈ CC(C)(Br)CCO < CC(C)C(O)CBr
0, 8, 8, 12